Isomers, calculated energies in eV (gas phase, electronic energies; best shapes found; from a machine-learned potential, ±0.03 eV)

| isomer | energy |
|---|---|
| CC1(C)[C@H]2C(=O)[C@@H](F)S[C@]21C | 0.00 |
| CC1=C[C@@]2(OC1(C)C)S[C@@H]2F | 0.16 |
| CC1(C)OC2=C[C@@]1(C)S[C@@H]2F | 2.49 |

| isomer | energy |
|---|---|
| CN/C=C\C(C=O)=N\N | 0.00 |
| C/N=C\C=C(\C=O)NN | 0.31 |
| C=N/C=C\C(C=O)NN | 0.62 |
| C/N=C\C/C(=C\[O-])[NH+]=N | 0.74 |